Calculated reactions, lowest barriers found (electronic energies, gas phase; reactants and products apart; closed-shell steps only)

product, reaction energy, barrier (kcal/mol)

C/C(=C1\CON1)C1CC1=O
C=O.CC(=C=N)C1CC1=O	-19.3 ± 0.7	29.0 ± 2.1
CC(=O)/C=C(\C)C1=NOC1	-41.6 ± 0.7	34.3 ± 0.7

CNC1=NPC[SiH]1CO
C/N=C1/NPC[SiH]1CO	3.5 ± 0.6	49.2 ± 0.6
CNC1=NPC[SiH](O)C1	-45.4 ± 0.6	56.9 ± 0.6
C=[Si]1CPN=C1NC.O	26.0 ± 0.6	67.5 ± 0.6
CN/C=N/PC[SiH]1CO1	7.9 ± 0.6	69.7 ± 0.6
CN[C@H]1N=PC[Si@H]1CO	15.3 ± 0.6	72.5 ± 0.6
CNC1=[Si](CO)CPN1	24.8 ± 0.6	77.0 ± 0.6
C=O.CNC1=[Si-]C[PH]#[N+]1.[H][H]	77.7 ± 0.6	80.9 ± 0.6

OC1=CSC2CCN1CO2
[O-]C1=CSC2CC[NH+]1CO2	17.2 ± 0.7	35.3 ± 0.7
O/C(=C/S)N1CC=COC1	12.8 ± 0.7	60.5 ± 0.7
OC(C=S)N1CC=COC1	15.7 ± 0.7	62.0 ± 0.8

CCC(O)N(NC)[SiH2]C
C=N.CCC(O)N[SiH2]C	-5.8 ± 0.6	67.8 ± 2.1
CCC=O.CNN[SiH2]C	14.8 ± 0.6	69.8 ± 0.6
CC.CNN(C=O)[SiH2]C	-3.8 ± 0.6	86.8 ± 0.6

CP(F)O/N=N\C(N)O
CP(O)F.N#N.N=CO	-68.2 ± 0.6	4.9 ± 0.7
CP(F)O/N=N\C=O.N	12.3 ± 0.6	40.0 ± 0.6

O=[S+]C1CN=C([O-])C1
O=C1CC(SO)C=N1	-42.9 ± 2.1	15.9 ± 2.1

C=CC(C)(Cl)C#CCCN
C=C=CC(C)(Cl)C=C.C=N	22.6 ± 0.7	51.5 ± 0.7
C=CC#CC(C)(Cl)C=C.N	14.1 ± 0.7	62.5 ± 0.7
C=CC(C)(Cl)/C=C1\CCN1	-7.2 ± 0.7	71.0 ± 0.7
C#C.CC(Cl)=C=CCCN	40.2 ± 0.7	72.5 ± 0.7
CC1=C(Cl)C(CCN)C=C1	-35.3 ± 0.7	78.5 ± 0.7

C=C(O)CN.CN1NCC1N
CN1N[C@H](C[C@@H](O)CN)[C@@H]1N	-20.0 ± 0.8	97.3 ± 0.8

C=C=NC(C)(CC)C(=N)O
CC/C(C)=C(/O)NCC#N	-7.7 ± 0.7	33.1 ± 0.8
C=C=NC(C)(CC)C(N)=O	-15.0 ± 0.7	35.1 ± 0.7
C=C(CC)C(=N)O.CC#N	-9.5 ± 0.7	37.5 ± 0.8
C=C.C=C/N=C(\C)C(=N)O	17.7 ± 0.7	60.9 ± 0.7
C=C=NC(C)(C#N)CC.O	8.6 ± 0.7	63.0 ± 0.7

C=C(S)/C(C)=C/OC
COC1CC(S)=C1C	4.8 ± 0.6	32.5 ± 0.6
CO/C=C(\C)C(C)=S	-8.9 ± 0.6	47.2 ± 0.6
C#C/C(C)=C/OC.S	32.8 ± 0.6	73.9 ± 2.1

NC1=NCCO1.O=C(Cl)OCF
C=C/N=C(/N)OC(O)(Cl)OCF	13.6 ± 0.8	80.1 ± 0.9

C[C@H]1C=NS[C@H](F)C1
CC1C=CSN=C1.F	11.1 ± 0.6	57.8 ± 0.6
C/C(=C/N=S)CCF	30.5 ± 2.1	98.8 ± 0.6